Partners for CC(C)(C)C1CO1: lowest computed barriers found (electronic energies, gas phase; relative to the pair in contact; products in contact; from a machine-learned potential, ±0.6 kcal/mol)

barrier and reaction energy in kcal/mol
methoxide → COCC([O-])C(C)(C)C   8   -22
fluoride → CC(C)(C)C([O-])CF   11   -5
hydroxide → CC(C)(C)C([O-])CO   12   -33
nitrite → CC(C)(C)C([O-])CON=O   19   10
borohydride → B.CC([O-])C(C)(C)C   19   5